Calculated reactions (gas phase, electronic energies; relative to separate molecules; ±1.5 kJ/mol)

CC(/C=[CH:1]/O)=[O:2].CO[OH:3] → CO[O:3][CH:1](O)/C=C(/C)[OH:2] (addition): broken O3–H4; formed C1–O3, O2–H4; energy change -54 kJ/mol   activation energy 67 kJ/mol